Lowest calculated barriers found (gas phase, no zero-point energy; products apart, ions in contact; closed-shell steps only; machine-learned potential)

reaction, barrier, reaction energy (eV)
CC12CC(N)=C=C(CCO1)O2 -> C=C(N)C#CCCOC(C)=O | 1.25 ± 0.03 | -1.23 ± 0.03
CC12CC(N)=C=C(CCO1)O2 -> CC12CC(=N)C=C(CCO1)O2 | 1.65 ± 0.03 | -1.37 ± 0.03
CC12CC(N)=C=C(CCO1)O2 -> CC1(O)/C=C(/N)C#CCCO1 | 2.85 ± 0.03 | -0.10 ± 0.03
CC12CC(N)=C=C(CCO1)O2 -> CC12C=C(N)C=C(CCO1)O2 | 2.94 ± 0.03 | -1.06 ± 0.03
CC12CC(N)=C=C(CCO1)O2 -> C=CC1=C=C(N)CC(C)(O)O1 | 3.43 ± 0.03 | -0.36 ± 0.03
C/C=C(/CN)CCC -> CCCC1(CC)CN1 | 3.30 ± 0.02 | 0.38 ± 0.02
C/C=C(/CN)CCC -> C=CC(=C)CCC.N | 3.53 ± 0.02 | 0.53 ± 0.02
C/C=C(/CN)CCC -> CC[C@]1(CN)C[C@H]1C | 3.57 ± 0.09 | 0.27 ± 0.02
C/C=C(/CN)CCC -> CCC1(CN)CCC1 | 4.48 ± 0.02 | 0.26 ± 0.02
OC[C@H]1CO[C@@H](F)P1 -> F.OCC1COC=P1 | 2.05 ± 0.02 | 0.42 ± 0.02
OC[C@H]1CO[C@@H](F)P1 -> OCC(CO)/P=C/F | 2.73 ± 0.02 | 0.87 ± 0.02
OC[C@H]1CO[C@@H](F)P1 -> C=O.FC1OCCP1 | 4.04 ± 0.03 | 0.81 ± 0.02
CC[C@H](N)[C@@H](C)[C@H]1CO1 -> CC[C@H](N)[C@@H](C)CC=O | 2.65 ± 0.09 | -0.92 ± 0.03
CC[C@H](N)[C@@H](C)[C@H]1CO1 -> CC[C@@H]1NC[C@@H](O)[C@@H]1C | 2.68 ± 0.03 | -0.97 ± 0.03
CC[C@H](N)[C@@H](C)[C@H]1CO1 -> CC[C@H](N)[C@@H](C)C(C)=O | 2.80 ± 0.09 | -1.27 ± 0.03
CC[C@H](N)[C@@H](C)[C@H]1CO1 -> CCC(N)/C(C)=C\CO | 2.85 ± 0.03 | -0.46 ± 0.03
CC[C@H](N)[C@@H](C)[C@H]1CO1 -> CC/C=C(/C)C1CO1.N | 3.02 ± 0.03 | 0.65 ± 0.03
Cc1ccc(CC(CO)CC(=O)O)cc1 -> C=O.Cc1ccc(CCCC(=O)O)cc1 | 4.15 ± 0.03 | 0.87 ± 0.03
Cc1ccc(CC(CO)CC(=O)O)cc1 -> Cc1ccc(CC(C)COC(=O)O)cc1 | 4.26 ± 0.03 | -0.21 ± 0.03
OCCCC(CO)C1CC1 -> C=CCC(CO)CCCO | 2.95 ± 0.09 | -0.19 ± 0.02
OCCCC(CO)C1CC1 -> C=C(C)C(CO)CCCO | 3.21 ± 0.09 | -0.36 ± 0.02
OCCCC(CO)C1CC1 -> CC/C=C(\CO)CCCO | 3.39 ± 0.09 | -0.30 ± 0.02
OCCCC(CO)C1CC1 -> C=O.CCC(CO)C1CC1 | 4.01 ± 0.02 | 0.79 ± 0.02
OCCCC(CO)C1CC1 -> C=O.OCCCCC1CC1 | 4.05 ± 0.02 | 0.83 ± 0.02
CC1(N)OCN1CBr -> C=NCOC(C)=[NH2+].[Br-] | 1.07 ± 0.02 | 0.49 ± 0.03
CC1(N)OCN1CBr -> C/C(N)=N\CBr.C=O | 1.55 ± 0.02 | 0.26 ± 0.02
CC1(N)OCN1CBr -> CC(=N)OCNCBr | 2.59 ± 0.02 | -0.53 ± 0.02
C=CN/C=C(/C)OC#CCC -> C=C=CNC=C.CCC=C=O | 2.25 ± 0.03 | 0.18 ± 0.03